Lowest calculated barriers found (electronic energies, gas phase; products apart)

# CC1(N)C=C(Cl)C1

| product | reaction energy (eV) | barrier (eV) | kind |
|---|---|---|---|
| C=C(Cl)/C=C(\C)N | -0.48 ± 0.02 | 1.11 ± 0.02 | ring opening |
| C=C(Cl)/C=C(/C)N | -0.58 ± 0.02 | 1.54 ± 0.02 | ring opening |
| C=C(Cl)CC(C)=N | -0.52 ± 0.02 | 2.40 ± 0.02 |  |
| C=C1C=C(Cl)C1.N | 0.76 ± 0.02 | 3.26 ± 0.02 | loss of ammonia |

---

# O=CC1(F)NS1

| product | reaction energy (eV) | barrier (eV) | kind |
|---|---|---|---|
| O=C/C(F)=[NH+]\[S-] | 0.09 ± 0.02 | 0.91 ± 0.02 | ring opening |
| N=[S+]/C(F)=C\[O-] | 0.64 ± 0.02 | 1.85 ± 0.02 | ring opening |
| O[C@H]1N2S[C@@]12F | 1.13 ± 0.02 | 1.99 ± 0.09 |  |
| N=C(F)SC=O | -1.17 ± 0.02 | 2.11 ± 0.09 |  |
| O=C/C(F)=N\S | -0.36 ± 0.02 | 2.42 ± 0.02 |  |
| F.O=CC1=NS1 | 0.89 ± 0.02 | 2.77 ± 0.02 | loss of hydrogen fluoride |